Calculated barriers (gas phase, electronic energies)

CCC([OH:1])=[C:2]=CC(C)SN → CCC(=[O:1])/[CH:2]=C\C(C)SN ([1,3] hydrogen shift): broken O1–H3; formed C2–H3; activation energy 49.0 ± 0.7 kcal/mol

CC(SN)[CH:4]=C=[C:3](O)[CH2:2][CH3:1] → CC(SN)[CH2:4]C#[C:3]O.[CH2:1]=[CH2:2] (loss of ethylene): broken C1–H5, C2–C3; formed C4–H5; activation energy 65.5 ± 0.7 kcal/mol

CC[C:1](=C=C[CH:3](C)SN)[OH:2] → CC[C:1]#C/C=[C:3](\C)SN.[OH2:2] (loss of water): broken C1–O2, C3–H4; formed O2–H4; activation energy 74.6 ± 0.7 kcal/mol

CCC(=C=[CH:2][CH:3](C)SN)[OH:1] → CCC(C#[CH:2])=[O:1].C[CH2:3]SN (fragmentation): broken O1–H4, C2–C3; formed C3–H4; activation energy 82.8 ± 0.7 kcal/mol

CC(C=C=[C:2]([CH2:1]C)[OH:3])SN → CC(C=C=[C:2]=[O:3])SN.C[CH3:1] (loss of ethane): broken C1–C2, O3–H4; formed C1–H4; activation energy 93.0 ± 2.1 kcal/mol

CC(SN)[CH:3]=[C:2]=C(O)C[CH3:1] → C[C@H](SN)[C@@H:3]1[CH2:1]CC(O)=[CH:2]1 (rearrangement): broken C1–H4; formed C1–C3, C2–H4; activation energy 102.2 ± 0.7 kcal/mol